[1,3] shift of a group, calculated (electronic energies, gas phase; closed-shell steps only)

(reaction energy, barrier; eV)
CCC(CC)CC(=S)Cl>>C=C(Cl)SC(CC)CC  0.25 ± 0.03  3.27 ± 0.09
ClCC1=NCSCC1Cl>>C=N[C@@]1(CCl)SC[C@@H]1Cl  0.64 ± 0.03  3.00 ± 0.09
CC=C=NC(F)Cl>>C/C=C(Cl)/N=C\F  -0.53 ± 0.02  1.98 ± 0.02
CC/C(=C\NO)CC(S)Br>>CC[C@@](O)(C=N)C[C@@H](S)Br  -1.73 ± 0.03  2.10 ± 0.03
N#C/C([O-])=C\CF>>C=CC([O-])(F)C#N  0.26 ± 0.02  1.08 ± 0.02
O=CC#COCO>>O=C=C(C=O)CO  -1.80 ± 0.01  1.73 ± 0.01
N#CCC#CSOCN>>N#CCC(=C=S)OCN  -0.77 ± 0.03  2.22 ± 0.03
C=C=C(OC)OC>>C=C(C)C(=O)OC  -2.55 ± 0.01  2.38 ± 0.01
O=CC#COCO>>C#CC(=O)OCO  -1.12 ± 0.01  2.64 ± 0.01
C/C=C/CC(O)=[OH+]>>C=C(O)[OH+]/C=C/C  2.26 ± 0.01  3.72 ± 0.01
CC=C=NC(F)Cl>>C/C=C(F)\N=C/Cl  -0.47 ± 0.02  2.51 ± 0.02
N=C=CCOS>>C=CC(=N)OS  -0.84 ± 0.02  1.82 ± 0.02
CC(O)CN1CC1=S>>C=C1SN1CC(C)O  0.34 ± 0.02  1.49 ± 0.09